Calculated reactions, lowest barriers found (gas phase, electronic energies; reactants and products apart; machine-learned potential)

From N=NC(N)[SiH2]CN

| product | reaction energy (kcal/mol) | barrier (kcal/mol) |
|---|---|---|
| N/C=N/N[SiH2]CN | -24.1 ± 0.5 | 27.8 ± 0.5 |
| N[N-]C(N)[SiH2]C=[NH2+] | 38.2 ± 2.1 | 41.4 ± 0.6 |
| N#N.NC[SiH2]CN | -49.3 ± 0.5 | 43.2 ± 2.1 |
| NC[SiH2]/C(N)=N\N | -13.2 ± 0.5 | 54.7 ± 0.5 |

* * *

From Br.CS(=O)(=O)c1ccc[nH]1

| product | reaction energy (kcal/mol) | barrier (kcal/mol) |
|---|---|---|
| CS(=O)(=O)[C@@H]1NC=C[C@H]1Br | 3.4 ± 0.7 | 27.9 ± 0.7 |
| CS(=O)(=O)C1=CCC(Br)N1 | 3.3 ± 0.7 | 29.1 ± 0.7 |
| Brc1ccc[nH]1.CS(=O)O | 12.5 ± 0.7 | 57.3 ± 0.8 |
| CS(=O)c1ccc[nH]1.OBr | 45.6 ± 0.7 | 58.9 ± 0.7 |
| CBr.O=S(O)c1ccc[nH]1 | 9.4 ± 0.7 | 62.8 ± 0.7 |

* * *

From O=C(CO)SCB(O)O

| product | reaction energy (kcal/mol) | barrier (kcal/mol) |
|---|---|---|
| OCC1(O)OB(O)CS1 | -0.6 ± 0.6 | 52.9 ± 0.6 |
| O=C(CO)OB(O)CS | -0.5 ± 0.6 | 56.2 ± 0.6 |
| O=C1C[OH+][B-](O)(CS)O1 | 2.7 ± 0.6 | 58.9 ± 0.6 |
| O=C=CO.OB(O)CS | 44.1 ± 0.6 | 67.3 ± 0.6 |
| O=CCO.OB(O)C=S | 34.2 ± 0.6 | 69.6 ± 0.7 |

* * *

From C=C/C(F)=C/CN

| product | reaction energy (kcal/mol) | barrier (kcal/mol) |
|---|---|---|
| NCC1CC=C1F | 9.9 ± 0.5 | 45.9 ± 0.5 |
| C=C/C(F)=[C-]/C[NH3+] | 62.4 ± 0.5 | 65.6 ± 0.5 |
| FC1=CCNCC1 | -12.2 ± 0.5 | 74.9 ± 2.1 |
| C/C=C(/F)C1CN1 | 11.8 ± 0.5 | 81.0 ± 0.5 |
| C/C=C(F)/C=C/N | -8.2 ± 0.5 | 82.0 ± 0.5 |
| C=C[C@@H](F)[C@@H]1CN1 | 14.8 ± 0.5 | 82.2 ± 0.5 |
| C=C=C=CCN.F | 36.0 ± 0.5 | 83.4 ± 0.5 |
| C/C=C(\F)C1CN1 | 10.5 ± 0.5 | 92.8 ± 0.5 |